Loss of water, calculated reaction energy and barrier (electronic energies, gas phase; products apart; closed-shell steps only; from a machine-learned potential)

reaction energy, barrier in kcal/mol
COCO[C@@H](O)[C@H](N)CF | COCO/C=C(/N)CF.O | 20.6 ± 0.7 | 74.7 ± 0.7
C[C@@H]1C[SiH2][C@](N)(O)O1 | CC1C[SiH2]C(=N)O1.O | 6.7 ± 0.6 | 47.3 ± 0.6
O[C@@H](CF)[C@@]1(Br)N[C@@H]1O | O.O[C@@H](CF)[C@]1(Br)C=N1 | 23.3 ± 0.6 | 60.2 ± 0.6
CCC(O)=C=CO | C#CC(=O)CC.O | 6.0 ± 0.3 | 43.7 ± 0.3
COC1(O)C=C(F)BN=C1N | COC1=C=C(F)BN=C1N.O | 53.0 ± 0.8 | 79.5 ± 0.8
CC[C@@H](C)[C@@](C)(CN)C(O)O | CC[C@@H](C)[C@](C)(C=O)CN.O | 8.2 ± 0.8 | 46.5 ± 0.8
CC1C=CNC=C1O | CC1=C=CNC=C1.O | 38.6 ± 0.6 | 96.0 ± 0.6
NC1(O)CNC(=S)CN1 | NC1=NCC(=S)NC1.O | 6.7 ± 0.6 | 48.2 ± 0.6
CC(N)(O)CNO | C/C(N)=C/NO.O | 14.8 ± 0.5 | 55.0 ± 0.5
CC[C@@H](C)[C@@H](O)C(C)C | CC/C(C)=C/C(C)C.O | 10.3 ± 0.4 | 72.8 ± 0.4
CCC(O)/C(F)=N\C | C=N/C(F)=C/CC.O | 14.2 ± 0.6 | 75.7 ± 0.6
C[C@@H](O)[C@@](C)(S)CF | C=CC(C)(S)CF.O | 15.3 ± 0.6 | 73.8 ± 0.6
CCC(O)/C(F)=N\C | C/C=C\C(F)=N/C.O | 10.5 ± 0.6 | 75.7 ± 0.6
CC[C@@H]1CN[C@H](O)O1 | CCC1CN=CO1.O | 5.9 ± 0.6 | 45.4 ± 0.6
OC/C(F)=C\CBr | C=C(F)/C=C/Br.O | 8.8 ± 0.5 | 73.8 ± 0.5